Calculated reactions (gas phase, no zero-point energy; relative to separate molecules)

reactant: C(C=[CH2:3])=[CH2:2].COC(=O)[SiH2:1]Cl
product: COC(=O)[SiH:1](Cl)[CH2:3]/C=C\[CH3:2]
bonds: broken Si1–H4; formed Si1–C3, H4–C2
barrier: 119 ± 3 kJ/mol

reactant: C(C=[CH2:4])=[CH2:3].CO[C:1]([SiH2]Cl)=[O:2]
product: CO[C:1]1([SiH2]Cl)[O:2][CH2:3]C=C[CH2:4]1
bonds: formed C1–C4, O2–C3
barrier: 145 ± 3 kJ/mol

reactant: C(C=[CH2:3])=[CH2:2].COC(=O)[SiH2:1]Cl
product: COC(=O)[SiH:1](Cl)[CH2:3]/C=C/[CH3:2]
bonds: broken Si1–H4; formed Si1–C3, H4–C2
barrier: 196 ± 3 kJ/mol

reactant: C(C=[CH2:3])=[CH2:2].O=C(O[CH3:1])[SiH2]Cl
product: O=C(O[CH2:1][CH2:3]/C=C\[CH3:2])[SiH2]Cl
bonds: broken C1–H4; formed C1–C3, H4–C2
barrier: 217 ± 9 kJ/mol

reactant: C=C[CH:4]=[CH2:3].COC([SiH2:1]Cl)=[O:2]
product: C=C[CH2:4][CH2:3][O:2]/C(OC)=[SiH:1]\Cl
bonds: broken Si1–H5; formed O2–C3, H5–C4
barrier: 250 ± 3 kJ/mol

reactant: C=[CH:4]C=[CH2:3].CO[C:1]([SiH2]Cl)=[O:2]
product: C=[C:4]=C[CH2:3][O:2][CH:1](OC)[SiH2]Cl
bonds: broken C4–H5; formed C1–H5, O2–C3
barrier: 280 ± 3 kJ/mol